Computed activation energies (electronic energies, gas phase; closed-shell steps only)

Reactant: NOCCC1CC1
Product: C=CC1CC1.NO
Barrier: 68 ± 1 kcal/mol

* * *

Reactant: N#CNC(=O)NCN
Product: C=N.N#CNC(=N)O
Barrier: 38 ± 1 kcal/mol

Reactant: N#CNC(=O)NCN
Product: N#CN/C(O)=N/CN
Barrier: 42 ± 1 kcal/mol

Reactant: N#CNC(=O)NCN
Product: N#CN/C([O-])=N/C[NH3+]
Barrier: 43 ± 1 kcal/mol

Reactant: N#CNC(=O)NCN
Product: N#C/N=C(\[O-])[NH2+]CN
Barrier: 44 ± 1 kcal/mol

Reactant: N#CNC(=O)NCN
Product: N=C=N.NCN=C=O
Barrier: 48 ± 1 kcal/mol

Reactant: N#CNC(=O)NCN
Product: N#CNC(=N)OCN
Barrier: 49 ± 1 kcal/mol

Reactant: N#CNC(=O)NCN
Product: N#CN/C(O)=N\CN
Barrier: 50 ± 1 kcal/mol

Reactant: N#CNC(=O)NCN
Product: N#CN.NCN=C=O
Barrier: 54 ± 1 kcal/mol

* * *

Reactant: FC[Br+][Al-]([Cl])([Cl])[Cl]
Product: FC[Cl+][Al-]([Cl])([Cl])[Br]
Barrier: 36 ± 1 kcal/mol

Reactant: FC[Br+][Al-]([Cl])([Cl])[Cl]
Product: F[CH](Br)[Al-]([Cl])([Cl])[ClH+]
Barrier: 61 ± 1 kcal/mol

Reactant: FC[Br+][Al-]([Cl])([Cl])[Cl]
Product: F[CH2][Al-]([Cl])([Cl])[Br+]Cl
Barrier: 86 ± 2 kcal/mol